Loss of hydrogen sulfide, calculated barrier and reaction energy (electronic energies, gas phase; products apart; closed-shell steps only; machine-learned potential)

(barrier, reaction energy; kcal/mol)
CSC(O)(C(=O)F)C(N)(N)S | CSC(O)(C(=N)N)C(=O)F.S | 58.4 ± 0.8 | +4.7 ± 0.8
C[C@@]1(S)ONC[C@@]1(N)O | C=C1ONCC1(N)O.S | 58.7 ± 0.7 | +21.1 ± 0.6
C/C=N/C(C)(SCN)N(O)S | C/C=N/C(C)(N=O)SCN.S | 59.6 ± 2.1 | +11.9 ± 0.8
C=C1C=C=C(S)NC1 | C=C1C=C=C=NC1.S | 60.3 ± 0.6 | +40.2 ± 0.6
C[C@@]1(Br)O[C@@H](S)CS1 | CC1(Br)OC=CS1.S | 65.9 ± 0.6 | +18.8 ± 0.6
OC/C(S)=C/CCS | C=C/C=C(\S)CO.S | 74.6 ± 0.6 | +18.7 ± 0.6